Lowest calculated barriers found (electronic energies, gas phase; products apart; closed-shell steps only)

Start: C=C(C)c1cc(CC(=O)O)[nH]n1

| product | reaction energy (kcal/mol) | barrier (kcal/mol) |
|---|---|---|
| C=C1CC(C(=C)C)=NN1.O=C=O | 18.2 ± 0.8 | 41.7 ± 0.8 |
| C=C(C)c1cc(CC(=O)O)n[nH]1 | 1.0 ± 0.8 | 52.4 ± 0.8 |
| C=C(C)c1cc(C=C=O)[nH]n1.O | 37.4 ± 0.8 | 77.2 ± 0.8 |
| C=C(C)c1cc(C)[nH]n1.O=C=O | -5.4 ± 0.8 | 77.6 ± 0.8 |

Start: CC(=O)c1cc(-c2ccco2)n[nH]1

| product | reaction energy (kcal/mol) | barrier (kcal/mol) |
|---|---|---|
| C=C(O)c1cc(-c2ccco2)n[nH]1 | 14.6 ± 0.9 | 70.0 ± 0.9 |

Start: N#CCc1cc(C(F)(F)F)n[nH]1

| product | reaction energy (kcal/mol) | barrier (kcal/mol) |
|---|---|---|
| N#CCc1cc(C(F)(F)F)[nH]n1 | -0.1 ± 0.8 | 52.9 ± 0.8 |
| N#CCC1C=C(C(F)(F)F)N=N1 | 30.2 ± 0.8 | 58.7 ± 0.8 |
| N=C1CC2=CC(C(F)(F)F)=NN12 | 33.4 ± 0.8 | 72.2 ± 0.8 |
| FC(F)(F)c1cc(C2C=N2)[nH]n1 | 40.5 ± 0.8 | 79.8 ± 2.2 |
| C#N.C=C1C=C(C(F)(F)F)N=N1 | 52.3 ± 0.8 | 92.7 ± 2.2 |
| N#C[CH-]C1=CC(C(F)(F)F)=N[NH2+]1 | 48.3 ± 0.8 | 93.6 ± 0.8 |

Start: CS(=O)c1ccn[nH]1

| product | reaction energy (kcal/mol) | barrier (kcal/mol) |
|---|---|---|
| [CH2-][S+](O)c1ccn[nH]1 | 28.4 ± 0.6 | 51.5 ± 0.6 |
| CS(=O)C1C=CN=N1 | 26.2 ± 0.6 | 57.3 ± 0.6 |
| CS(=O)C(=N)C=C=N | 20.0 ± 0.6 | 86.6 ± 0.6 |